Loss of methane, calculated reaction energy (gas phase, electronic energies; products apart; closed-shell steps only)

(reaction energy; kcal/mol)
CCC(C=S)C(C)=N → C.CCC(C#N)C=S: +6.4 ± 0.6
CS/C(C#N)=N\S → C.N#CC(=S)N=S: +40.7 ± 2.1
C#CC(C)O → C.C#CC=O: +14.3 ± 0.2
CC(=O)NCC(O)CCl → C.O=C=NCC(O)CCl: +16.8 ± 0.6
CSCCO → C.O/C=C/S: +17.1 ± 0.3
CC(=O)CCCO → C.O=C1CCCO1: -4.6 ± 0.3
CC1N=CNCC1=O → C.O=C1C=NC=NC1: +23.9 ± 0.6
CC(O)CO → C.O=CCO: +12.4 ± 0.2
C[Si](C)(C)C(O)CCCO → C.C[Si](C)=C(O)CCCO: +51.3 ± 0.7
CS[Si@H]1S[C@@H](C)C[C@@H]1C → C.C[C@H]1C[C@H](C)[Si](=S)S1: +4.0 ± 0.6
C/C=C(\[C@H](C)O)[C@H](C)CC → C.C/C=C(\C=O)C(C)CC: +6.7 ± 0.4
CC(O)[Si](C)(C)C → C.CC1O[Si]1(C)C: +12.3 ± 0.5
CC(O)[Si](C)(C)C → C.C[Si]1(C)CC1O: +40.5 ± 0.5
CC(=O)/C(=C\O)CF → C.O=C=C(C=O)CF: +25.8 ± 0.6
CC(O)CCc1ccccc1 → C.O=CCCc1ccccc1: +12.1 ± 0.4